Easiest reactions found, calculated (gas phase, no zero-point energy; reactants and products apart; closed-shell steps only; ±0.5 kcal/mol)

CN(CF)CCP
- C=CP.CNCF: Ea = 63 kcal/mol, ΔE = +16 kcal/mol
- C=P.CN(C)CF: Ea = 74 kcal/mol, ΔE = +21 kcal/mol
- C=NCCP.CF: Ea = 88 kcal/mol, ΔE = +18 kcal/mol  (loss of fluoromethane)


C[C@@]1(CO)CC[C@H]1O
- CC1(CO)C=CC1.O: Ea = 77 kcal/mol, ΔE = +18 kcal/mol  (loss of water)
- CC(CO)CCC=O: Ea = 78 kcal/mol, ΔE = -13 kcal/mol
- CCC(C)(C=O)CO: Ea = 79 kcal/mol, ΔE = -13 kcal/mol
- C=O.C[C@H]1CC[C@H]1O: Ea = 92 kcal/mol, ΔE = +22 kcal/mol  (loss of formaldehyde)


CC#CN(CF)C(C)=C=O
- C=C=C=NCF.CC=C=O: Ea = 76 kcal/mol, ΔE = +20 kcal/mol


COC[C@@](C)(O)[C@]1(C)CC1=O
- C=C(C(C)=O)C(C)(O)COC: Ea = 46 kcal/mol, ΔE = -25 kcal/mol
- COCC1(C)OC(=O)C1(C)C: Ea = 55 kcal/mol, ΔE = -36 kcal/mol
- CC(=O)C1(C)CC1=O.COC: Ea = 89 kcal/mol, ΔE = +13 kcal/mol
- C.COCC(=O)C1(C)CC1=O: Ea = 92 kcal/mol, ΔE = +10 kcal/mol  (loss of methane)


NCOCC(Cl)OC(=O)Br
- NCO/C=C\Cl.O=C(O)Br: Ea = 51 kcal/mol, ΔE = +14 kcal/mol
- C=N.O=C(Br)OC(Cl)CO: Ea = 53 kcal/mol, ΔE = +19 kcal/mol
- Cl.NCO/C=C/OC(=O)Br: Ea = 59 kcal/mol, ΔE = +19 kcal/mol  (loss of hydrogen chloride)
- Cl.NCO/C=C\OC(=O)Br: Ea = 59 kcal/mol, ΔE = +18 kcal/mol  (loss of hydrogen chloride)
- C=C(Cl)OC(=O)Br.NCO: Ea = 73 kcal/mol, ΔE = +20 kcal/mol


CC(C)/C=C/Br.Cl/C=C/C1CC1
- CC(C)=C[C@@H](Br)[C@@H](Cl)CC1CC1: Ea = 36 kcal/mol, ΔE = -31 kcal/mol  (addition)
- C[C@H]1C[C@@H](Br)[C@@H](Cl)[C@H](C2CC2)C1: Ea = 84 kcal/mol, ΔE = -50 kcal/mol
- CC(C)[C@@H](CBr)[C@H]1C[C@@H]1/C=C/Cl: Ea = 90 kcal/mol, ΔE = -27 kcal/mol  (addition)
- CC(C)CC(Br)/C(=C\Cl)C1CC1: Ea = 93 kcal/mol, ΔE = -26 kcal/mol  (addition)